Easiest reactions found, calculated (electronic energies, gas phase; products apart; closed-shell steps only)

{"reactant": "C=C(OC(C)=C(C)C)SC", "reactions_kcal_mol": [{"product": "C=C=C(C)C.CSC(C)=O", "barrier": 53.3, "reaction_energy": 8.3, "error": 0.7}, {"product": "CSC(=O)CC(C)=C(C)C", "barrier": 62.4, "reaction_energy": -25.9, "error": 0.7, "type": "[1,3] shift of a group"}, {"product": "C=C(O)SC.C=C=C(C)C", "barrier": 75.4, "reaction_energy": 30.2, "error": 0.7}, {"product": "CCC(=S)OC(C)=C(C)C", "barrier": 76.9, "reaction_energy": -15.9, "error": 2.1, "type": "[1,3] shift of a group"}]}

{"reactant": "C[C@@H]1CC[C@@H](F)SC1", "reactions_kcal_mol": [{"product": "CC1CC=CSC1.F", "barrier": 56.5, "reaction_energy": 11.3, "error": 0.6, "type": "loss of hydrogen fluoride"}, {"product": "C=C(C)CCC(F)S", "barrier": 77.7, "reaction_energy": 19.3, "error": 2.1}, {"product": "CC(CS)C/C=C\\F", "barrier": 78.0, "reaction_energy": 21.8, "error": 2.1}, {"product": "CC(CS)C/C=C/F", "barrier": 79.6, "reaction_energy": 22.4, "error": 2.1}, {"product": "CC(CF)CCC=S", "barrier": 84.4, "reaction_energy": 21.5, "error": 0.6}, {"product": "C[C@H]1CS[C@H](CF)C1", "barrier": 91.2, "reaction_energy": 3.4, "error": 0.6}, {"product": "CC[C@@H]1CC[C@@H](F)S1", "barrier": 94.6, "reaction_energy": 0.2, "error": 0.6}]}

{"reactant": "CO[C@@]1(C)C[C@@]1(C)Br", "reactions_kcal_mol": [{"product": "C=C(Br)CC(C)OC", "barrier": 67.5, "reaction_energy": -7.5, "error": 2.1}, {"product": "Br.COC1(C)C=C1C", "barrier": 68.9, "reaction_energy": 37.2, "error": 0.6, "type": "loss of hydrogen bromide"}]}

{"reactant": "COC(=S)C(C)(F)Br", "reactions_kcal_mol": [{"product": "CSC(=O)C(C)(F)Br", "barrier": 50.0, "reaction_energy": -14.8, "error": 0.6, "type": "[1,3] shift of a group"}, {"product": "Br.C=C(F)C(=S)OC", "barrier": 51.2, "reaction_energy": 19.3, "error": 2.1, "type": "loss of hydrogen bromide"}, {"product": "COC(=S)C(F)CBr", "barrier": 75.1, "reaction_energy": 1.6, "error": 0.6}, {"product": "C=O.CC(F)(Br)C=S", "barrier": 78.5, "reaction_energy": 25.6, "error": 0.6, "type": "loss of formaldehyde"}, {"product": "C=C(Br)C(=S)OC.F", "barrier": 81.9, "reaction_energy": 13.9, "error": 0.6, "type": "loss of hydrogen fluoride"}, {"product": "CO[C@@]1(C)S[C@@]1(F)Br", "barrier": 91.9, "reaction_energy": 16.6, "error": 2.1}, {"product": "CO/C(SC)=C(\\F)Br", "barrier": 98.5, "reaction_energy": 25.1, "error": 2.1, "type": "[1,3] shift of a group"}]}